Calculated reactions, lowest barriers found (electronic energies, gas phase; products apart; machine-learned potential)

Reactions of CSC(=O)C1=CC1N

| product | reaction energy (eV) | barrier (eV) |
|---|---|---|
| CSC([O-])=C=CC=[NH2+] | +0.26 ± 0.03 | 0.97 ± 0.02 |
| CSC(O)=C=CC=N | -0.10 ± 0.02 | 1.29 ± 0.02 |

* * *

Reactions of C[C@H]1N=NC[C@@H](N)N1

| product | reaction energy (eV) | barrier (eV) |
|---|---|---|
| C=NNC(C)NC=N | -0.11 ± 0.02 | 2.21 ± 0.02 |
| CC1N=CCN=N1.N | +0.36 ± 0.02 | 2.57 ± 0.02 |
| CC(N)/N=N\CC=N | +0.74 ± 0.02 | 2.86 ± 0.03 |
| C.NC1C=NN=CN1 | +0.21 ± 0.02 | 2.98 ± 0.09 |

* * *

Reactions of C=C[C@H](O)OCO[C@@H](C)OC

| product | reaction energy (eV) | barrier (eV) |
|---|---|---|
| C/C=C/O.COC(C)OC=O | -0.40 ± 0.02 | 2.04 ± 0.02 |
| C=CC=O.COC(C)OCO | +0.46 ± 0.02 | 2.11 ± 0.02 |
| C=COCOC(O)C=C.CO | +1.04 ± 0.02 | 3.25 ± 0.02 |
| C=C.COC(C)OCOC=O | +0.12 ± 0.02 | 3.53 ± 0.02 |
| CO[C@H](C)O[C@@H]1O[C@@H](O)[C@H]1C | -0.38 ± 0.02 | 4.05 ± 0.02 |

* * *

Reactions of BCC/C(Cl)=C\C

| product | reaction energy (eV) | barrier (eV) |
|---|---|---|
| C[C@H]1BCC[C@H]1Cl | -0.94 ± 0.02 | 0.97 ± 0.02 |
| BCl.C=C/C=C\C | -0.10 ± 0.02 | 2.33 ± 0.02 |
| BCCC#CC.Cl | +1.36 ± 0.02 | 2.96 ± 0.02 |
| BCC=C=CC.Cl | +1.34 ± 0.02 | 3.08 ± 0.02 |